[R]C1CCCO1: calculated barriers for 15 substituents R (gas phase, no zero-point energy; closed-shell steps only; lowest routes found; machine-learned potential)

R = phenoxy: c1ccc(OC2CCCO2)cc1 → CCCC(=O)Oc1ccccc1

barrier, reaction energy (kcal/mol)
- H  86.8 ± 2.0  -4.7 ± 0.2
- vinyl  86.9 ± 2.0  -8.5 ± 0.3
- isopropenyl  87.5 ± 2.0  -9.2 ± 0.3
- phenyl  87.7 ± 2.0  -9.2 ± 0.4
- tert-butyl  87.8 ± 2.0  -6.4 ± 0.4
- benzyl  88.0 ± 2.1  -7.0 ± 0.5
- chloromethyl  88.2 ± 2.1  -3.7 ± 0.5
- 4-fluorophenyl  88.9 ± 2.2  -9.4 ± 0.8
- cyanomethyl  89.1 ± 2.1  -4.2 ± 0.6
- cyano  89.6 ± 2.1  -2.1 ± 0.5
- 2-hydroxyethyl  89.8 ± 2.0  -7.4 ± 0.3
- trifluoromethoxy  89.9 ± 2.1  -12.0 ± 0.7
- aminomethyl  91.0 ± 2.1  -7.2 ± 0.5
- phenoxy  91.5 ± 2.1  -15.1 ± 0.5
- methoxy  92.8 ± 2.0  -20.0 ± 0.3